Isomers, calculated energies in kJ/mol (gas phase, electronic energies; best shapes found)

isomer,energy
C[C@@H]1CN(C)[C@@H](C)N1C,0
C=C(C)N(C)C(C)NC,42 ± 3
[CH2-][NH+]1CC(C)N(C)C1C,230 ± 3
C[C-]1C[NH+](C)C(C)N1C,295 ± 3

---

isomer,energy
COc1noc2c1CNSC2,0
C=NSCc1cc(OC)no1,64 ± 3
C=C1ON=C(OC)C1CN=S,195 ± 9

---

isomer,energy
CC(=O)C=[N+]([O-])[O-],0
C/C([O-])=C/ON=O,108 ± 2
C=C([O-])/C=[N+](/[O-])O,124 ± 2
CC(O)=C=[N+]([O-])[O-],167 ± 2

---

isomer,energy
CC[C@@H]1C[C@@H](C)C(=N)O1,0
CC[C@@H](O)C[C@@H](C)C#N,21 ± 3
CC[C@@H](CO)[C@@H](C)C#N,35 ± 3
CCC(O)CC(C)=C=N,138 ± 3
CC[C@@H]1C[C@@H](C)[C]NO1,315 ± 3